Calculated reaction energies (gas phase, electronic energies; products apart; closed-shell steps only; ±0.6 kcal/mol)

product, reaction energy (kcal/mol)

Reactions of CC(=N)C1CC=C1C
C=C/C(C)=C/C(C)=N	-9  (ring opening)
C=C/C(C)=C\C(C)=N	-9  (ring opening)
CC#N.CC1=CCC1	7
C=C=CC/C=C(\C)N	12
C[C@@]12CC[C@@H]1C(=N)C2	4


Reactions of CO[C@@]1(C)NCC[C@@H]1C
CC1=NCCC1C.CO	9  (loss of methanol)
C=C(OC)C(C)CCN	13
C=C1NCCC1C.CO	17  (loss of methanol)
C.COC1=NCCC1C	3  (loss of methane)
COCCC(C)C(C)=N	8
CCCC/N=C(\C)OC	2
C=C[C@H](C)[C@](C)(N)OC	11


Reactions of CP1C(=C=O)C[C@@H](O)[C@@H]1O
CPC(=C=O)CC(O)C=O	8
C=P[C@@H](O)[C@H](O)CC#CO	56
C=C(C=O)P(C)C(O)C=O	11
CP1C(=C=O)CC=C1O.O	9  (loss of water)
C=P[C@@H](O)[C@H](O)CC=C=O	26
CP1[C@H]2C[C@@H](O)[C@@H]1O2.[C-]#[O+]	23  (loss of carbon monoxide)